Computed reactions, easiest found (gas phase, no zero-point energy; products apart; machine-learned potential)

Start: COCC1=COCC1
→ C=C1CCOC1.C=O: barrier 2.18 ± 0.02 eV   reaction energy 0.60 ± 0.01 eV
→ COCC1(C=O)CC1: barrier 2.63 ± 0.09 eV   reaction energy 0.13 ± 0.01 eV
→ C/C=C(\C=O)COC: barrier 2.89 ± 0.01 eV   reaction energy -0.12 ± 0.01 eV
→ COCC1=C[OH+]C[CH-]1: barrier 3.68 ± 0.01 eV   reaction energy 3.31 ± 0.01 eV

Start: CC1=C([C@@H](C)[C@H](Cl)Br)[C@H](C)O1
→ C/C=C(/C(C)=O)[C@@H](C)[C@H](Cl)Br: barrier 1.15 ± 0.03 eV   reaction energy -1.02 ± 0.03 eV
→ CC1=C(/C(C)=C\Br)C(C)O1.Cl: barrier 2.48 ± 0.03 eV   reaction energy 0.46 ± 0.03 eV

Start: C=C(C)C1=COC1
→ C=C(C)C(=C)C=O: barrier 1.22 ± 0.01 eV   reaction energy -1.05 ± 0.01 eV
→ CC1=C2COC2C1: barrier 2.48 ± 0.01 eV   reaction energy 1.57 ± 0.01 eV
→ C#CC(=C)C.C=O: barrier 3.53 ± 0.01 eV   reaction energy 0.93 ± 0.01 eV